Isomers by computed energy, kcal/mol (gas phase, electronic energies; best shapes found; from a machine-learned potential)

C[C@@H](/N=C/CO)[C@H](O)C=O < C[C@@H](/N=C\CO)[C@H](O)C=O < C/C=N/C(CO)O/C=C\O
0.0, 2.4 ± 0.7, 11.3 ± 0.7

C[C@@H]1COC(=O)[C@H]1C(=O)O < C[C@@H]1COC(=O)[C@@H]1C(=O)O < C=C(C)C(C(=O)O)C(=O)O < C=C(C)C(C(=O)O)=C(O)O < C=C1CC(O)(O)C1C(=O)O
0.0, 1.0 ± 0.4, 8.6 ± 0.4, 14.8 ± 0.4, 32.6 ± 0.4

C[C@H]1[C@H](O)CCN1CNC=O < C[C@@H]1N2CC[C@]1(O)[C@@H](O)NC2 < C[C@@H]1N(C=N)CC[C@]1(O)CO < C[C@@H]1N(CN)CC[C@]1(O)C=O < CCN1CCC(=O)C(O)NC1 < C=N[C@H](O)[C@@]1(O)CCN[C@H]1C < C=C[C@]1(O)CCNCN[C@@H]1O
0.0, 6.1 ± 0.8, 6.3 ± 0.8, 14.2 ± 0.8, 14.5 ± 0.8, 15.0 ± 0.8, 22.4 ± 0.8

SC1=C[SiH2]CC1 < S=C1CC[SiH2]C1 < SC1=CC[SiH2]C1 < S[C@@]12C[SiH2][C@@H]1C2
0.0, 0.6 ± 0.4, 1.2 ± 0.4, 26.2 ± 0.4

C=CC(=O)[SiH2]C < CC1C[SiH2]C1=O < CC(=C=O)C[SiH3] < CCC[SiH]=C=O
0.0, 2.1 ± 0.4, 7.4 ± 0.4, 10.7 ± 0.4

C=CB(C)OC#N < C=C(BC)OC#N < CB1CC1OC#N
0.0, 45.0 ± 0.5, 63.7 ± 0.5

NOC(=O)[C@@]1(F)CN[Si@H]1O < N=CC(F)([SiH2]O)C(=O)ON < NOC(=O)C1(F)CNO[SiH2]1 < C=NO[SiH2]/C(F)=C(\O)ON < NOC(=O)C1(F)C[NH2+]O[SiH-]1
0.0, 22.1 ± 0.7, 59.6 ± 0.7, 85.2 ± 0.7, 96.0 ± 0.7

CC(CN=S)NS < CC1CN(S)N1S < CC(CN=[SH+])[N-]S < CC1C[NH+](S)N1[S-] < CC1CN([S-])[NH+]1S
0.0, 13.1 ± 2.1, 29.0 ± 2.1, 36.3 ± 2.1, 37.8 ± 2.1

C=CC1=CCCC1=N < CC1=C2C(=N)CCC12 < C=C1C2=C(N)CCC12 < C=C1C=C1C(=N)CC < CC1=C2[C@@]13CC[C@]23N
0.0, 49.5 ± 0.6, 55.3 ± 0.6, 55.5 ± 0.6, 84.3 ± 0.6

O=CCCSCCl < ClCOC1CCS1 < S=CCCOCCl < [S-]CC/C=[O+]/CCl
0.0, 10.5 ± 0.5, 14.4 ± 0.5, 59.6 ± 2.1